Loss of ethylene: 14 computed examples (gas phase, electronic energies; products apart; closed-shell steps only; from a machine-learned potential)

reaction energy in kJ/mol
C=C(Cl)OC#COCC>>C=C.C=C(Cl)OC=C=O  -52 ± 3
CCN1C(=S)C1F>>C=C.FC1N=C1S  107 ± 2
CCOC(=O)OCF>>C=C.O=C(O)OCF  78 ± 2
CCOC(=O)OCCN>>C=C.NCCOC(=O)O  76 ± 3
CCOC(=O)OC>>C=C.COC(=O)O  75 ± 1
CCOC(=O)OCOC(C)=O>>C=C.CC(=O)OCOC(=O)O  77 ± 2
C=C(C)NCC>>C=C.CC(C)=N  74 ± 2
C=C(CCC)CSC>>C=C.C=C(C)CSC  105 ± 2
C=C(Cl)OC#COCC>>C=C.C=C(Cl)OC#CO  81 ± 3
CCO[SiH](F)C(C)=S>>C=C.CC(=S)[SiH](O)F  60 ± 2
CCN1C=NC(C)CC1>>C=C.CC1CCN=CN1  92 ± 3
C=C[C@H](C)N[C@@](S)(C#N)CC>>C=C.C=CC(C)NC(S)=C=N  216 ± 3
CCN(C=S)C(=O)O>>C=C.O=C(O)NC=S  96 ± 2
CCCOC(=O)OCCC>>C=C.CCCOC(=O)OC  119 ± 2